Computed reactions and their energies (electronic energies, gas phase; products apart; machine-learned potential, ±0.03 eV)

reaction, reaction energy (eV)
CCCCC(C)=C=C(C)PC -> C=P.CC#CC(C)CCCC | 1.40
CCCCC(C)=C=C(C)PC -> CCCC/C(C)=C/C(C)=P/C | -0.37
CCCCC(C)=C=C(C)PC -> C=P.CC=C=C(C)CCCC | 1.41
CCC1=C=C(C)SCB1 -> BCSC(=C)C#CCC | 0.41
CCC1=C=C(C)SCB1 -> CCC1=C(C(C)=S)B1C | -0.90